Calculated barriers (gas phase, electronic energies; from a machine-learned potential, ±0.5 kcal/mol)

F[C:4](F)(/[O+:3]=[CH:1]\[OH:2])[F:5] → F[C:4](F)=[O:3].[CH:1]#[O+:2].[FH:5] (fragmentation): broken C1–O3, O2–H6, C4–F5; formed F5–H6; barrier 28.8 kcal/mol

F[C:4](F)(F)/[O+:3]=[CH:1]\[OH:2] → F[C+:4](F)F.[C:1](=[O:2])=[O:3].[H:5][H:6] (fragmentation): broken C1–H5, O2–H6, O3–C4; formed H5–H6; barrier 91.5 kcal/mol